Lowest calculated barriers found (gas phase, no zero-point energy; products apart; closed-shell steps only; from a machine-learned potential, ±3 kJ/mol)

{"reactant": "C=C(CO)OC(C)(F)NC", "reactions_kj_mol": [{"product": "C/N=C(\\C)F.CC(=O)CO", "reaction_energy": 1, "barrier": 122}, {"product": "C/N=C(/C)F.C=C(O)CO", "reaction_energy": 52, "barrier": 171}, {"product": "C=C(CO)O/C(C)=N\\C.F", "reaction_energy": 51, "barrier": 187, "type": "loss of hydrogen fluoride"}, {"product": "C=C(F)NC.C=C(O)CO", "reaction_energy": 90, "barrier": 204}, {"product": "CN[C@@](C)(F)O[C@]1(C)CO1", "reaction_energy": 24, "barrier": 263}, {"product": "C=C(F)OC(=C)CO.CN", "reaction_energy": 136, "barrier": 308, "type": "loss of methylamine"}]}


{"reactant": "CC1C(=N)OCC1=O", "reactions_kj_mol": [{"product": "CC(C#N)C(=O)CO", "reaction_energy": 16, "barrier": 269}, {"product": "CC1=C(N)OCC1=O", "reaction_energy": -28, "barrier": 297, "type": "[1,3] hydrogen shift"}, {"product": "CC1=C(O)COC1=N", "reaction_energy": 7, "barrier": 304}, {"product": "CC(=C=N)C(=O)CO", "reaction_energy": 87, "barrier": 305}, {"product": "CC1C(=N)OC=C1O", "reaction_energy": 53, "barrier": 329, "type": "[1,3] hydrogen shift"}, {"product": "CC(C=N)C(=O)C=O", "reaction_energy": 68, "barrier": 369}]}


{"reactant": "CSC1(N)C(Cl)=CCN1C", "reactions_kj_mol": [{"product": "CN1CC=C(Cl)C1=N.CS", "reaction_energy": 24, "barrier": 108, "type": "loss of methanethiol"}]}


{"reactant": "C=C(N=C=C=NCCC)OC", "reactions_kj_mol": [{"product": "CCCN=C=C1CC(OC)=N1", "reaction_energy": -67, "barrier": 121, "type": "ring closure (ring of 4)"}, {"product": "C=C(/N=C/[C]/N=C\\CC)OC", "reaction_energy": -3, "barrier": 179, "type": "[1,4] hydrogen shift"}]}